Computed activation energies (gas phase, electronic energies; closed-shell steps only; machine-learned potential, ±0.02 eV)

product, barrier (eV)

C=C=C=C(CC)ONC(=O)O
C=C=C=C(CC)ON.O=C=O	1.81
C=CC#CCC.O=NC(=O)O	2.20
C=C=C=C(CC)ON=C=O.O	2.67
C=CC1=C(CC)ON1C(=O)O	2.90

COC1=C(N)C1=S
COC1=C(S)C1=N	1.54
CSC1=C(N)C1=O	2.61
CC(=O)C(N)=C=S	2.95
COC1=C(N)[C]S1	3.01
COC1=C(N)S[C]1	3.06

CC[SiH2]SC(O)Br
CC[SiH2]Br.OC=S	1.20
Br.CC[SiH2]SC=O	1.23
CC[SiH2]O.S=CBr	1.27
CC[Si@@H]1O[C@@H](Br)S1.[H][H]	2.02
CC[SiH2]S.O=CBr	2.03

CNC(C)(CO)NO
C/C(CO)=N/O.CN	2.27
C[NH2+]C(C)(CO)[N-]O	2.35
C/N=C(/C)CO.NO	2.78
CNC(C)(O)NCO	2.93
C=O.CNC(C)NO	4.44

C=C=NC(C)([SiH3])CO
C=C([SiH3])CO.CC#N	1.63
C/C([SiH3])=C\O.CC#N	1.67
CC1=NC(C)([SiH3])CO1	1.92
CC#N.CC(=[SiH2])CO	2.07
C=C/N=C(\C)[SiH3].C=O	2.29

CN(C)/C=C\NCO
C=O.CN(C)CC=N	2.04
C=N/C=C\N(C)C.O	2.65